Calculated reactions (gas phase, no zero-point energy; from a machine-learned potential, ±0.7 kcal/mol)

Start: CC/C(S)=C(\CO)N(C)C

| product | barrier (kcal/mol) |
|---|---|
| CC/C([S-])=C(\CO)[NH+](C)C | 7.2 |
| C.CCC(=S)/C(CO)=N\C | 69.5 |